Computed reactions, easiest found (gas phase, electronic energies; products apart)

O=[N+]([O-])CCCC(F)F

| product | barrier (kcal/mol) | reaction energy (kcal/mol) | kind |
|---|---|---|---|
| C=CCC(F)F.O=NO | 52.0 ± 0.6 | +19.2 ± 0.6 |  |
| O=NOCCCC(F)F | 64.7 ± 0.7 | +2.4 ± 0.6 | [1,2] shift of a group |
| ON1CCCC(F)(F)O1 | 65.6 ± 2.1 | -1.1 ± 0.7 |  |
| [O-]/[N+](O)=C/CCC(F)F | 69.7 ± 0.6 | +14.0 ± 0.6 | [1,3] hydrogen shift |
| C=C.O=NOCC(F)F | 97.2 ± 2.1 | +32.5 ± 0.6 | loss of ethylene |